Calculated reactions (gas phase, electronic energies; relative to separate molecules; machine-learned potential)

{"reactant": "C[C@]1(F)OC[C@H]1OC#CCl", "reactions_kcal_mol": [{"product": "CC1(F)C=CO1.O=C=CCl", "barrier": 42.7, "error": 0.7}, {"product": "C=C1OCC1OC#CCl.F", "barrier": 59.4, "error": 0.7, "type": "loss of hydrogen fluoride"}, {"product": "C[C@]1(F)OC[C@H]1C(Cl)=C=O", "barrier": 61.0, "error": 0.7, "type": "[1,3] shift of a group"}, {"product": "C=COC#CCl.CC(=O)F", "barrier": 64.2, "error": 0.7, "type": "retro-[2+2] cycloaddition"}, {"product": "C=C(F)C(CO)OC#CCl", "barrier": 71.0, "error": 0.7}]}

---

{"reactant": "BCCSCN.O[C@H]1SC[C@@H]1S", "reactions_kcal_mol": [{"product": "NCSCCB1C[C@H](S)[C@@H](O)S1.[H][H]", "barrier": 41.6, "error": 0.8}]}

---

{"reactant": "O=C=NC1(F)CC1", "reactions_kcal_mol": [{"product": "O=C1CCC(F)=N1", "barrier": 51.2, "error": 0.5, "type": "[1,3] shift of a group"}, {"product": "O=C(F)N=C1CC1", "barrier": 54.6, "error": 0.5, "type": "[1,3] shift of a group"}, {"product": "C=C/C(F)=N\\C=O", "barrier": 62.2, "error": 2.1}, {"product": "C=C(CF)N=C=O", "barrier": 66.7, "error": 2.1}, {"product": "C=C(F)CN=C=O", "barrier": 75.1, "error": 2.1}, {"product": "FC1=CC1.N#CO", "barrier": 83.2, "error": 0.5}]}

---

{"reactant": "NCN(CC(=O)O)C(=O)O", "reactions_kcal_mol": [{"product": "NCN1CC(=O)OC1(O)O", "barrier": 40.4, "error": 0.7}, {"product": "NCNCC(=O)O.O=C=O", "barrier": 45.3, "error": 0.7, "type": "loss of carbon dioxide"}, {"product": "O.O=C1CN(C(=O)O)CN1", "barrier": 50.4, "error": 0.7, "type": "loss of water"}, {"product": "NCN1CC(=O)OC1=O.O", "barrier": 51.7, "error": 0.7, "type": "loss of water"}, {"product": "O=C(O)N1CNC(O)(O)C1", "barrier": 63.2, "error": 0.7}, {"product": "NCN(C=C(O)O)C(=O)O", "barrier": 74.0, "error": 0.7, "type": "[1,3] hydrogen shift"}, {"product": "CN(CN)C(=O)O.O=C=O", "barrier": 78.2, "error": 0.7, "type": "loss of carbon dioxide"}]}

---

{"reactant": "O=C1O[C@](O)(F)[C@@H]1O", "reactions_kcal_mol": [{"product": "O/C=C(/O)F.O=C=O", "barrier": 32.5, "error": 0.6, "type": "retro-[2+2] cycloaddition"}, {"product": "O=C(O)F.O=C=CO", "barrier": 44.2, "error": 0.6, "type": "retro-[2+2] cycloaddition"}, {"product": "F.O=C1OC(=O)C1O", "barrier": 46.8, "error": 0.6, "type": "loss of hydrogen fluoride"}]}

---

{"reactant": "CC(C)SCC(C=N)C(=O)F", "reactions_kcal_mol": [{"product": "C#N.CC(C)SC/C=C(/O)F", "barrier": 44.5, "error": 0.8, "type": "loss of hydrogen cyanide"}, {"product": "C=C(C=N)C(=O)F.CC(C)S", "barrier": 46.8, "error": 0.8}, {"product": "CC(C)SC/C(=C\\N)C(=O)F", "barrier": 58.6, "error": 0.8, "type": "[1,3] hydrogen shift"}, {"product": "CC(C)SC/C(=C/N)C(=O)F", "barrier": 59.2, "error": 0.8, "type": "[1,3] hydrogen shift"}, {"product": "CC(C)SCC(=C=O)C=N.F", "barrier": 59.9, "error": 0.8, "type": "loss of hydrogen fluoride"}, {"product": "CC(C)SC/C(C=N)=C(/O)F", "barrier": 70.8, "error": 0.8, "type": "[1,3] hydrogen shift"}, {"product": "CC(C)S/C=C/C(=O)F.[CH]N", "barrier": 72.7, "error": 0.8}]}

---

{"reactant": "C#CC1=C(OCC)C1", "reactions_kcal_mol": [{"product": "C#CC1CC1=O.C=C", "barrier": 48.2, "error": 0.3, "type": "loss of ethylene"}, {"product": "C#CC1(CC)CC1=O", "barrier": 61.2, "error": 2.1, "type": "[1,3] shift of a group"}, {"product": "C#CC1=CC1=O.CC", "barrier": 61.3, "error": 2.0, "type": "loss of ethane"}]}

---

{"reactant": "O=C(O)N(c1cccs1)C1CCC1", "reactions_kcal_mol": [{"product": "O=C=O.c1csc(NC2CCC2)c1", "barrier": 41.9, "error": 0.9, "type": "loss of carbon dioxide"}, {"product": "C1=CCC1.OC(O)=Nc1cccs1", "barrier": 63.4, "error": 0.9}, {"product": "O=CO.c1csc(N=C2CCC2)c1", "barrier": 98.5, "error": 0.9, "type": "loss of formic acid"}]}